Lowest calculated barriers found (electronic energies, gas phase; machine-learned potential, ±2 kJ/mol)

reaction, barrier, reaction energy (kJ/mol)
C=NC1=CCC=C1Cl -> C=NC1=C(Cl)C=CC1 | 123 | -6
C=NC1=CCC=C1Cl -> C=NC1=C(Cl)CC=C1 | 127 | -5
C=NC1=CCC=C1Cl -> ClC1=CCC2CN=C12 | 180 | 88